Easiest reactions found, calculated (gas phase, electronic energies; relative to separate molecules; products apart, ions in contact; closed-shell steps only)

reaction, barrier, reaction energy (kJ/mol)
CCOCC1C/C1=N/C>>C=NC(=C)CCOCC,233 ± 9,-77 ± 3
C/C=C(/C)C1=NNCN(F)N1>>C/C=C(/C)C(=N)N=N.C=NF,182 ± 3,93 ± 3
C/C=C(/C)C1=NNCN(F)N1>>C/C=C(/C)[C-]1N=NCN=[NH+]1.F,264 ± 3,-59 ± 3
C/C=C(/C)C1=NNCN(F)N1>>C/C=C(/C)C(=N)NN/C=N\F,338 ± 3,-44 ± 3
CNC(=N)OO.OCC(=S)CO>>CNC(N)(OO)OCC(=S)CO,148 ± 4,-28 ± 4
CNC(=N)OO.OCC(=S)CO>>C/N=C(\NSC(CO)CO)OO,172 ± 4,-19 ± 4
C[Si](C)(C)C1CCN=N1>>C[Si](C)(C)[N+]1=NCC[CH-]1,144 ± 3,33 ± 3
C[Si](C)(C)C1CCN=N1>>C1=NN=CC1.C[SiH](C)C,242 ± 3,103 ± 3
C[Si](C)(C)C1CCN=N1>>C[Si](C)(C)C1=NN=CC1.[H][H],257 ± 3,107 ± 3
C[Si](C)(C)C1CCN=N1>>C=CN(N=C)[Si](C)(C)C,323 ± 3,26 ± 3
CC(C)(C)OC(=[NH2+])CCCl>>C.CC(C)=[O+]C(=N)CCCl,278 ± 3,173 ± 3
C/C=C/C(N)(C=O)C(C)(C)[SiH3]>>C/C=C/C1(C[O-])[NH2+][SiH2]C1(C)C,200 ± 4,176 ± 4
C/C=C/C(N)(C=O)C(C)(C)[SiH3]>>C=C(C)[SiH3].CC/C=C(/N)C=O,213 ± 3,59 ± 3
C/C=C/C(N)(C=O)C(C)(C)[SiH3]>>C/C=C/C([NH3+])([C-]=O)C(C)(C)[SiH3],249 ± 4,243 ± 4
C/C=C/C(N)(C=O)C(C)(C)[SiH3]>>C/C=C/C(=N)C(C)(C)[SiH3].[C-]#[O+].[H][H],283 ± 3,105 ± 3
C/C=C/C(N)(C=O)C(C)(C)[SiH3]>>C/C=C/C(=N)C(C)(C)[SiH3].C=O,374 ± 3,83 ± 3
C/C=C/C(N)(C=O)C(C)(C)[SiH3]>>C/C=C/C(=N)C=O.CC(C)[SiH3],387 ± 3,57 ± 3